Computed reactions, easiest found (gas phase, electronic energies; products apart; closed-shell steps only; from a machine-learned potential)

From CC[C@H](P)SC[C@@H]1CO1

| product | barrier (kcal/mol) | reaction energy (kcal/mol) | kind |
|---|---|---|---|
| CCC=P.SCC1CO1 | 57 ± 1 | 21 ± 1 |  |
| CCC(P)SCCC=O | 62 ± 2 | -22 ± 1 |  |
| CCC(P)S/C=C/CO | 62 ± 1 | -11 ± 1 |  |
| CCC(P)SCC(C)=O | 64 ± 2 | -30 ± 1 |  |


From C[C@H](N)[C@@](C)(Cl)OC=N

| product | barrier (kcal/mol) | reaction energy (kcal/mol) | kind |
|---|---|---|---|
| C=C(Cl)C(C)N.NC=O | 46 ± 1 | 4 ± 1 |  |
| C=C(Cl)C(C)N.N=CO | 63 ± 1 | 15 ± 1 |  |


From C[C@]1(C=O)O[C@H]2O[C@H]21

| product | barrier (kcal/mol) | reaction energy (kcal/mol) | kind |
|---|---|---|---|
| C/C(C=O)=C/OC=O | 39 ± 1 | -46 ± 1 |  |
| C[C@@]1(C=O)O[C@@H]1C=O | 43 ± 1 | -22 ± 1 |  |
| C[C@]1(C=O)O[C@@H]1C=O | 46 ± 1 | -22 ± 1 |  |
| CC1(C=O)CC(=O)O1 | 59 ± 2 | -51 ± 1 |  |